[R]CC(=N)O (loss of chloromethane): computed barriers for 9 substituents R (gas phase, no zero-point energy; products apart; closed-shell steps only; lowest routes found)

R = chloro: N=C(O)CCl → CCl.N#CO

| R | barrier (kcal/mol) | reaction energy (kcal/mol) |
|---|---|---|
| dimethylamino | 106.2 ± 0.6 | 30.9 ± 0.5 |
| 4-methylphenyl | 105.5 ± 0.8 | 30.2 ± 0.8 |
| methoxymethyl | 107.8 ± 0.5 | 28.4 ± 0.5 |
| chloro | 108.6 ± 0.4 | 28.4 ± 0.3 |
| cyclobutyl | 107.1 ± 0.6 | 29.6 ± 0.6 |
| 4-cyanophenyl | 105.4 ± 0.8 | 28.7 ± 0.8 |
| 4-fluorophenyl | 105.6 ± 0.8 | 29.7 ± 0.8 |
| benzyl | 107.6 ± 0.8 | 29.3 ± 0.8 |
| bromo | 107.5 ± 0.4 | 27.8 ± 0.3 |